Isomers, calculated energies in kcal/mol (electronic energies, gas phase; best shapes found; ±0.6 kcal/mol)

isomer,energy
CSC(/C=C(/C)C(=O)S)CN,0.0
CS/C(=C\C(C)C(=O)S)CN,0.6
CS/C(=C\C(C)=C(/O)S)CN,16.3
CS/C(=C\C(C)=C(/[OH2+])[S-])CN,44.0

---

isomer,energy
C=CN1CCC/C1=C/C,0.0
C1=[N+]2CCC[C-]2CCC1,11.9
C=CN1C[C@@H]2C[C@@]21CC,32.7

---

isomer,energy
C=C(/N=C\O)C(=O)Br,0.0
O=CC1=NC(Br)OC1,4.5
O=C1OCC1/N=C\Br,5.7
O=C=C1COC(Br)N1,20.9
O=C=C(CO)/N=C\Br,21.2
O=C1C(CO)=NC1Br,22.6
OC1=C(/N=C\Br)CO1,30.1

---

isomer,energy
O=C(O)C(O)/C(=C/O)CO,0.0
O/C=C1\COC(O)(O)C1O,7.0
O=C(O)[C@@]1(O)[C@H](CO)[C@@H]1O,8.8
O/C=C(\CO)[C@@]1(O)O[C@@H]1O,31.1